Calculated relative energies of isomers, kcal/mol (electronic energies, gas phase; best shapes found; machine-learned potential, ±0.6 kcal/mol)

isomer,energy
C=NOC(C)CF,0.0
CC1CN(F)CO1,3.9
C=CCN(O)CF,6.7
CC1CN(CF)O1,10.3

---

isomer,energy
C[C@@]([SiH3])(S)[C@H](C=S)NCC=P,0.0
C[C@@]([SiH3])(S)[C@H](C=S)N1C[C@@H]1P,12.3
C=[N+]([CH-]P)[C@@H](C=S)[C@](C)([SiH3])S,33.9

---

isomer,energy
CC(=N)/C=C/C(C)C,0.0
C/C=C\C(C)=C(/C)N,4.0
CC(N)=C=CC(C)C,19.2

---

isomer,energy
O=C(OCF)OCCS,0.0
O=C(OCF)SCCO,3.5
OC1(OCF)OCCS1,11.7
FCOC1OCCSO1,30.6

---

isomer,energy
CCC1[SiH2]CC=C1CC=O,0.0
CCC1[SiH2]CC/C1=C\C=O,0.0
CC[C@@H]1[SiH2]C[C@@H]2OCC=C21,3.3
CCC1[SiH2]CC=C1/C=C/O,4.1
CC[C@@H]1[SiH2]C=C[C@]12C[C@@H]2O,18.4
C=C/C(CC=O)=C(\[SiH3])CC,23.2

---

isomer,energy
CC(F)(F)C#N,0.0
N#CC(F)CF,10.0
CC1(F)N=C1F,38.0
N=C1CC1(F)F,44.6
CC(F)=C=NF,77.4

---

isomer,energy
C=C(C)[C@](C)(O)[C@](C)(F)Cl,0.0
C/C(CO)=C(/C)C(C)(F)Cl,8.0
C[C@@H]1CO[C@]1(C)[C@](C)(F)Cl,8.9

---

isomer,energy
C/C=C1/CSC(Br)C1,0.0
C=C1CSCC1CBr,1.0
C=CC(=C)CCSBr,16.1
C=CC(=C)CSCBr,18.9

---

isomer,energy
CC(=O)c1cccs1,0.0
O=CCc1cccs1,10.3
O=C/C=C1\CC=CS1,22.8
c1csc(C2CO2)c1,32.4
C1=CC2OCC=C2S1,36.7
C1=C/C(=C2/CO2)SC1,57.6
C1=CC2OCC=C1S2,81.2
C1=CC2COC=C1S2,81.4
c1csc(C2[CH-][OH+]2)c1,96.9

---

isomer,energy
C#CCB(C)S,0.0
C=C1C2[BH-](C)[S+]12,19.6
C#CC1[SH+][BH-]1C,29.9
C[B-]1=C(C=[SH+])C1,32.3